Calculated reactions (electronic energies, gas phase; closed-shell steps only; machine-learned potential, ±3 kJ/mol)

CC/C([CH3:1])=[N:2]/O/[CH:3]=[CH:4]\F>>CCC(=[CH2:1])[N:2]1O[CH:3]1[CH2:4]F
broken C1–H5; formed N2–C3, C4–H5
ΔE = +70 kJ/mol   barrier 249 kJ/mol